Loss of hydrogen fluoride: 6 computed examples (electronic energies, gas phase; products apart; closed-shell steps only; machine-learned potential, ±0.7 kcal/mol)

barrier, reaction energy in kcal/mol
C[C@H]1CC([C@H](C)F)=C(Cl)O1 → C=CC1=C(Cl)OC(C)C1.F: 55.0, 11.0
NC(F)C(=O)CO → F.[NH2+]=C/C([O-])=C\O: 57.4, 36.7
CCC/C(NCC)=C(/N)F → CCCC(=C=N)NCC.F: 57.9, 24.1
C/C(Cl)=C1\[C@H](Br)C[C@]1(C)F → CC1=CC(Br)/C1=C(\C)Cl.F: 60.0, 13.9
COCC[C@](O)(F)[C@H](C)F → C=CC(O)(F)CCOC.F: 66.9, 14.0
N[SiH]1C=C(F)C(=O)CC1 → F.N[SiH]1C#CC(=O)CC1: 78.2, 44.6